Computed reactions and their energies (gas phase, electronic energies; products apart; machine-learned potential, ±2 kJ/mol)

Reactions of CCC(CS)N=C=S
* CCC1CSC(S)=N1, reaction energy -11 kJ/mol
* C/C=C/CS.N#CS, reaction energy +126 kJ/mol
* CCC1CSC(=S)N1, reaction energy -52 kJ/mol
* C=S.CC/C=N\C=S, reaction energy +198 kJ/mol
* C=S.CC/C=N/C=S, reaction energy +191 kJ/mol
* CC/C=C/S.N=C=S, reaction energy +94 kJ/mol
* C=C.S=C/N=C/CS, reaction energy +198 kJ/mol
* C=S.CCCN=C=S, reaction energy +120 kJ/mol